[R]C1=CC(=O)NC1=O with methanethiol (addition): calculated barriers for 8 substituents R (gas phase, no zero-point energy; relative to separate molecules; lowest routes found; ±0.8 kcal/mol)

R = trifluoromethyl: CS.O=C1C=C(C(F)(F)F)C(=O)N1 → CS[C@@H]1C(=O)NC(=O)[C@H]1C(F)(F)F

R,barrier relative to R = H / kcal/mol,reaction energy / kcal/mol
ethyl,3.7,-21.2
dimethylphosphino,-4.5,-23.1
methoxycarbonyl,-9.9,-25.6
trifluoromethyl,-7.6,-26.8
carboxy,-12.8,-23.4
chloromethyl,-2.1,-21.2
H,0.0,-25.0
isopropyl,3.6,-21.5
(R = H: 44.2 kcal/mol)